Loss of hydrogen sulfide, calculated reaction energy and barrier (gas phase, no zero-point energy; products apart; closed-shell steps only; ±3 kJ/mol)

reaction energy, barrier in kJ/mol
OCC1(S)N=CPC=C1S | OCc1ncpcc1S.S | -38 | 112
C#CC/C(O)=C(/CS)N=O | C#C/C=C(\O)C(=C)N=O.S | 90 | 239
O=C(S)CC(O)CO | O=C1CC(CO)O1.S | 63 | 241
CPC(F)(S)C(C)(C)S | C/P=C(\F)C(C)(C)S.S | 80 | 251
CC(S)(CO)C1CC1 | C=C(CO)C1CC1.S | 96 | 295
O=C(S)CC(O)CO | O=C=CC(O)CO.S | 132 | 297